Calculated reaction energies (electronic energies, gas phase; relative to separate molecules; closed-shell steps only; from a machine-learned potential, ±3 kJ/mol)

C1=C2POCC12.F[C@@H]1S[C@@H]2P[C@H]12

| product | reaction energy (kJ/mol) | kind |
|---|---|---|
| F[C@@H]1S[C@H]2[C@@H]1P2[C@H]1[C@@H]2COP[C@@H]21 | -273 | addition |

C/C=N/C1NO1.CC1C=CPN1

| product | reaction energy (kJ/mol) | kind |
|---|---|---|
| C[C@@H](/N=C1/NO1)[C@@H]1CPN[C@@H]1C | -82 | addition |

C=CN(C)O.COC=N

| product | reaction energy (kJ/mol) | kind |
|---|---|---|
| C=CN(C)OC(N)OC | -52 | addition |
| COC(N)/C=C/N(C)O | -47 | addition |
| C[C@@H]1NC[C@H](N(C)O)O1 | -128 |  |